Computed reactions and their energies (gas phase, electronic energies; products apart; machine-learned potential)

reaction, reaction energy (kcal/mol)
CC1(F)N=C(O)CN1>>CC1=NCC(O)=N1.F,8 ± 1
CC1(F)N=C(O)CN1>>Cc1nc(O)c[nH]1.F,3 ± 1
CC1(F)N=C(O)CN1>>CC1(F)NCC(=O)N1,-12 ± 1
CC1(F)N=C(O)CN1>>C/C(F)=N/CC(=N)O,8 ± 1
CC1(F)N=C(O)CN1>>C=C(F)/N=C(/O)CN,25 ± 1
CC1(F)N=C(O)CN1>>C/C(F)=N\CC(=N)O,11 ± 1
CC1(F)N=C(O)CN1>>C=NC(C)(F)/N=C/O,21 ± 1
CC1(F)N=C(O)CN1>>C.OC1=NC(F)=NC1,16 ± 1
CCOC(=O)[SiH2]/C(Cl)=N/O>>CCO[SiH2]/C(Cl)=N/O.[C-]#[O+],-14 ± 1
CCOC(=O)[SiH2]/C(Cl)=N/O>>CCOC(=O)[SiH2]C#[N+][O-].Cl,12 ± 1
CCOC(=O)[SiH2]/C(Cl)=N/O>>C=C.O=C(O)[SiH2]/C(Cl)=N/O,19 ± 1
CCOC(=O)[SiH2]/C(Cl)=N/O>>CCO/C(O)=[SiH]\C(Cl)=N\O,41 ± 1
CCOC(=O)[SiH2]/C(Cl)=N/O>>CCOC(=O)/[SiH]=C(/Cl)NO,27 ± 1
OC1=CC(=S)C[SiH2]C1>>O=C1C=C(S)C[SiH2]C1,-3 ± 1
OC1=CC(=S)C[SiH2]C1>>O=C1C[SiH2]CC(=S)C1,-4 ± 1
OC1=CC(=S)C[SiH2]C1>>OC1=C[SiH2]CC(S)=C1,5 ± 1
OC1=CC(=S)C[SiH2]C1>>OC1=C=C(S)C[SiH2]C1,37 ± 1
OC1=CC(=S)C[SiH2]C1>>C[SiH2]CC(=S)C=C=O,10 ± 1
C[C@H]1C[C@](F)(N=S)O1>>CC([O-])CC(F)=[N+]=S,31 ± 2
C[C@H]1C[C@](F)(N=S)O1>>CC1=[O+]C(F)(N[S-])C1,22 ± 2